Lowest calculated barriers found (gas phase, electronic energies; reactants and products apart; closed-shell steps only; from a machine-learned potential)

{"reactant": "C=C(S)/C(C)=C\\C(C)C", "reactions_kcal_mol": [{"product": "CC(C)=C/C(C)=C(\\C)S", "reaction_energy": -4.8, "barrier": 37.3, "error": 0.6, "type": "[1,5] hydrogen shift"}, {"product": "CC1=C(S)CC1C(C)C", "reaction_energy": 3.3, "barrier": 41.4, "error": 0.6, "type": "ring closure (ring of 4)"}, {"product": "C/C(CC(C)C)=C1\\CS1", "reaction_energy": 5.2, "barrier": 44.0, "error": 0.6}, {"product": "CC(=S)/C(C)=C\\C(C)C", "reaction_energy": -2.3, "barrier": 53.6, "error": 0.6, "type": "[1,3] hydrogen shift"}, {"product": "C/C(S)=C(/C)[C@H]1C[C@@H]1C", "reaction_energy": 6.4, "barrier": 63.0, "error": 2.1}, {"product": "C#C/C(C)=C\\C(C)C.S", "reaction_energy": 31.5, "barrier": 76.6, "error": 2.1, "type": "loss of hydrogen sulfide"}]}
{"reactant": "CC(=N)C(=N)F.CC(F)N(C)N", "reactions_kcal_mol": [{"product": "CC(=N)C#N.CC(F)N(C)N.F", "reaction_energy": 6.5, "barrier": 24.6, "error": 0.8, "type": "loss of hydrogen fluoride"}]}
{"reactant": "C1SC2NN12.O=C1OON1O", "reactions_kcal_mol": [{"product": "C1SC2NN12.O=NC(=O)OO", "reaction_energy": -12.9, "barrier": 14.1, "error": 0.8}]}
{"reactant": "C#CC(C#CCl)(CC)ON=C", "reactions_kcal_mol": [{"product": "CCC(=C=CCN=O)C#CCl", "reaction_energy": -3.0, "barrier": 36.0, "error": 0.8, "type": "[3,3] sigmatropic shift"}, {"product": "C#CC(=C=C(Cl)CN=O)CC", "reaction_energy": -7.8, "barrier": 36.2, "error": 0.8, "type": "[3,3] sigmatropic shift"}, {"product": "C#CC(=C=CCl)ON=C.C=C", "reaction_energy": 19.5, "barrier": 55.6, "error": 0.8, "type": "loss of ethylene"}, {"product": "C#CC(O)(C#CCl)CC.C#N", "reaction_energy": -26.5, "barrier": 56.8, "error": 0.8, "type": "loss of hydrogen cyanide"}, {"product": "C=C.C=C=C(C#CCl)ON=C", "reaction_energy": 24.5, "barrier": 58.5, "error": 0.8, "type": "loss of ethylene"}]}
{"reactant": "C=CC(C)(N)C(=C)NO", "reactions_kcal_mol": [{"product": "C=CC(C)(N)C(=C)[NH2+][O-]", "reaction_energy": 22.3, "barrier": 49.9, "error": 0.6, "type": "[1,2] hydrogen shift"}, {"product": "C[C@H]1C/C(=N\\O)[C@]1(C)N", "reaction_energy": -13.2, "barrier": 50.5, "error": 2.1}, {"product": "C=CC(C)(N)/C(C)=N\\O", "reaction_energy": -11.2, "barrier": 54.1, "error": 0.6, "type": "[1,3] hydrogen shift"}]}
{"reactant": "CC(CC(=O)S)N(N)S", "reactions_kcal_mol": [{"product": "CC(CC(O)=S)N(N)S", "reaction_energy": 3.4, "barrier": 32.2, "error": 0.6, "type": "[1,3] hydrogen shift"}, {"product": "CC(CC(=O)S)N([NH3+])[S-]", "reaction_energy": 19.4, "barrier": 34.6, "error": 0.6, "type": "[1,3] hydrogen shift"}, {"product": "C[C@H]1C[C@@](O)(S)SN1N", "reaction_energy": 0.4, "barrier": 40.5, "error": 0.6}, {"product": "CC(C)N(N)S.O=C=S", "reaction_energy": -7.0, "barrier": 71.1, "error": 0.6}, {"product": "CC(/C=C(\\O)S)N(N)S", "reaction_energy": 15.4, "barrier": 72.8, "error": 0.6, "type": "[1,3] hydrogen shift"}]}
{"reactant": "C=C(O)O/C=C\\C", "reactions_kcal_mol": [{"product": "C=C=O.CCC=O", "reaction_energy": 3.1, "barrier": 37.5, "error": 0.3, "type": "loss of ketene"}, {"product": "C/C=C\\O.C=C=O", "reaction_energy": 11.6, "barrier": 47.2, "error": 0.3, "type": "loss of ketene"}, {"product": "C/C=C\\OC(C)=O", "reaction_energy": -25.9, "barrier": 48.7, "error": 0.3, "type": "[1,3] hydrogen shift"}, {"product": "C=CC=O.C=CO", "reaction_energy": 13.3, "barrier": 70.6, "error": 0.3}]}
{"reactant": "CC(O)(/C=C/O)CNCS", "reactions_kcal_mol": [{"product": "CC(O)(/C=C/O)C[NH2+]C[S-]", "reaction_energy": 20.0, "barrier": 30.3, "error": 0.7, "type": "[1,3] hydrogen shift"}, {"product": "C[C@]1(O)CNCS[C@@H](O)C1", "reaction_energy": -11.5, "barrier": 50.8, "error": 0.7}, {"product": "CC(=C/NCS)/C=C/O.O", "reaction_energy": 7.8, "barrier": 69.2, "error": 0.7, "type": "loss of water"}, {"product": "C/C(=C/C=O)CNCS.O", "reaction_energy": 5.0, "barrier": 71.3, "error": 0.8, "type": "loss of water"}, {"product": "C=C(/C=C/O)CNCS.O", "reaction_energy": 13.0, "barrier": 72.0, "error": 0.7, "type": "loss of water"}, {"product": "C=CO.CC(=O)CNCS", "reaction_energy": 11.2, "barrier": 78.8, "error": 0.7}]}